Easiest reactions found, calculated (gas phase, electronic energies; products apart; closed-shell steps only)

CSN(C)C(C)(C)Cl
- C=S.CNC(C)(C)Cl: reaction energy +15.7 ± 0.6 kcal/mol   activation energy 56.4 ± 0.6 kcal/mol
- CCl.CSN=C(C)C: reaction energy +10.9 ± 0.6 kcal/mol   activation energy 77.2 ± 0.6 kcal/mol


N#CCON=O
- N#CC=O.N=O: reaction energy +16.8 ± 0.4 kcal/mol   activation energy 42.0 ± 0.4 kcal/mol
- O=N/N=C1/CO1: reaction energy +30.5 ± 0.4 kcal/mol   activation energy 55.8 ± 0.4 kcal/mol
- O=NOC1=NC1: reaction energy +36.0 ± 0.4 kcal/mol   activation energy 77.5 ± 0.5 kcal/mol


NC1=CC(N)(N)C12CC2
- NC(N)=CC(N)=C1CC1: reaction energy -3.6 ± 0.7 kcal/mol   activation energy 36.6 ± 0.6 kcal/mol
- C=C(N)C1(C(=N)N)CC1: reaction energy -20.7 ± 0.7 kcal/mol   activation energy 53.5 ± 0.6 kcal/mol
- N.N=C1C=C(N)C12CC2: reaction energy +9.5 ± 0.6 kcal/mol   activation energy 57.8 ± 0.6 kcal/mol
- N=C=CC(N)(N)C1CC1: reaction energy +4.0 ± 0.6 kcal/mol   activation energy 91.8 ± 0.6 kcal/mol


C[C@@H](O)N1C[C@@H]1O
- CC(O)NCC=O: reaction energy -19.5 ± 0.5 kcal/mol   activation energy 43.3 ± 0.5 kcal/mol
- CC=O.OC1CN1: reaction energy +14.5 ± 0.5 kcal/mol   activation energy 46.7 ± 0.5 kcal/mol
- CC(O)N(C)C=O: reaction energy -33.5 ± 0.5 kcal/mol   activation energy 49.7 ± 0.5 kcal/mol
- C/C=N\C(O)CO: reaction energy -13.3 ± 0.5 kcal/mol   activation energy 63.1 ± 0.5 kcal/mol
- C=CO.OC1CN1: reaction energy +23.8 ± 0.5 kcal/mol   activation energy 73.1 ± 0.5 kcal/mol


CC1([SiH3])C=NC1=O
- C/C([SiH3])=C/N=C=O: reaction energy -21.3 ± 0.5 kcal/mol   activation energy 19.9 ± 0.5 kcal/mol
- C#N.CC([SiH3])=C=O: reaction energy +2.1 ± 0.5 kcal/mol   activation energy 45.0 ± 0.5 kcal/mol
- CC1=CN=C1O[SiH3]: reaction energy +14.2 ± 0.5 kcal/mol   activation energy 54.2 ± 0.5 kcal/mol
- C[C@@]12[SiH2][C@@H]1NC2=O: reaction energy +1.1 ± 0.5 kcal/mol   activation energy 59.5 ± 0.5 kcal/mol
- CC(=C=O)/C=N\[SiH3]: reaction energy -11.8 ± 0.5 kcal/mol   activation energy 59.8 ± 0.5 kcal/mol


CC#C/C(P)=C\O
- CC=C=C(P)C=O: reaction energy -5.0 ± 0.5 kcal/mol   activation energy 38.1 ± 0.5 kcal/mol


C=C1OCCCC1=C=O
- O=C1CC2=C1CCCO2: reaction energy -6.1 ± 0.4 kcal/mol   activation energy 21.1 ± 0.4 kcal/mol
- C=CCC(=C=O)C(C)=O: reaction energy -8.1 ± 0.4 kcal/mol   activation energy 63.9 ± 0.4 kcal/mol
- C=C=C(C=O)CCC=O: reaction energy +10.6 ± 0.4 kcal/mol   activation energy 73.4 ± 0.4 kcal/mol
- C=CCC(=C=O)C(=C)O: reaction energy +8.1 ± 0.4 kcal/mol   activation energy 76.6 ± 0.4 kcal/mol
- O=C=C1CCCCC1=O: reaction energy -26.0 ± 0.4 kcal/mol   activation energy 78.1 ± 2.0 kcal/mol
- C#CC(=C=O)CCCO: reaction energy +26.3 ± 0.4 kcal/mol   activation energy 79.3 ± 0.4 kcal/mol


SSC1OCOC2=C1C2
- C=O.O=C1C/C1=C/SS: reaction energy -1.7 ± 0.7 kcal/mol   activation energy 22.5 ± 0.7 kcal/mol
- S=S1C2OCOC3CC321: reaction energy -15.0 ± 0.6 kcal/mol   activation energy 30.6 ± 0.6 kcal/mol
- C=C1C(=O)COC1SS: reaction energy -61.4 ± 0.6 kcal/mol   activation energy 52.2 ± 2.1 kcal/mol